Lowest calculated barriers found (gas phase, electronic energies; products apart; ±0.6 kcal/mol)

BC1(O)CCCOC1

| product | reaction energy (kcal/mol) | barrier (kcal/mol) |
|---|---|---|
| [BH3-]C1CCOCC1=[OH+] | 13.6 | 26.3 |

PC1CCC=C1NS

| product | reaction energy (kcal/mol) | barrier (kcal/mol) |
|---|---|---|
| SN[C@]12CCC[C@H]1P2 | -0.7 | 53.6 |
| P.SNC1=CCC=C1 | 22.1 | 56.0 |
| PC1CCC/C1=N/S | -6.2 | 65.6 |
| CC/C=C(\C=P)NS | 13.6 | 83.8 |
| PCCCC=C=NS | 23.3 | 100.6 |